Calculated barriers (gas phase, no zero-point energy; closed-shell steps only; ±3 kJ/mol)

reaction, barrier (kJ/mol)
CO[C@H]1N[C@@H]1C1CC1 >> C1=NC1C1CC1.CO  276
CC(C)CN(C)C#CS >> CC(C)C[N+](C)=C=C[S-]  168
CC(C)CN(C)C#CS >> C=C(C)C.CN=C=CS  210
C[C@H](O)[C@@]1(O)CO[C@@H]1S >> C[C@H](O)[C@](O)(C=S)CO  160